Loss of formaldehyde, calculated (gas phase, electronic energies; products apart; closed-shell steps only)

barrier, reaction energy in kcal/mol
CN(N)C#COCO>>C=O.CN(N)C#CO  51.2 ± 0.6  16.9 ± 0.6
CCN(OC)C(=O)F>>C=O.CC/N=C(/O)F  52.2 ± 0.6  -7.0 ± 0.6
CCCSCO>>C=O.CCCS  52.5 ± 0.4  19.2 ± 0.4
C/N=C1\C=C[C@@H](OC)[C@@H]1N>>C/N=C1\CC=CC1N.C=O  52.7 ± 0.7  13.7 ± 0.7
CCN(OC)C(=O)F>>C=O.CC/N=C(\O)F  56.0 ± 0.6  -3.8 ± 0.6
O/C=C(/Cl)CO>>C=O.O/C=C\Cl  82.9 ± 2.0  19.1 ± 0.4
CO[C@@](C)(C(C)C)[C@H](O)F>>C=O.CC(C)[C@@H](C)[C@H](O)F  86.7 ± 2.1  10.4 ± 0.7
C=NCC(C)(C)OC>>C=NCC(C)C.C=O  89.1 ± 2.1  11.6 ± 0.6
C=CCOC/C=C/CO>>C=CCOCC=C.C=O  91.2 ± 0.4  19.9 ± 0.4
C=CCOC/C=C/CCO>>C=CCOC/C=C/C.C=O  94.5 ± 0.4  18.6 ± 0.4
NC(CO)OCS>>C=O.NCOCS  106.7 ± 0.5  22.2 ± 0.5
O=C(CO)C1=NCCC1>>C=O.O=CC1=NCCC1  109.2 ± 0.6  26.1 ± 0.6